Calculated relative energies of isomers, kJ/mol (gas phase, electronic energies; best shapes found; ±3 kJ/mol)

| isomer | energy |
|---|---|
| CC(C)=C1COCCN(O)C1 | 0 |
| C=C(COC/C=N/O)C(C)C | 6 |
| CC(C)=C(C)COCCN=O | 63 |

---

| isomer | energy |
|---|---|
| C/C=C1/CC(N)CO1 | 0 |
| C=C1CC(COC)N1 | 126 |
| C#CCC(N)COC | 155 |

---

| isomer | energy |
|---|---|
| CO[C@H]1C[C@@H]2CS[C@H]1C2 | 0 |
| CO[C@]12CC[C@H](CS1)C2 | 4 |
| COC1=CCC(CS)C1 | 49 |
| CO[C@]12CC[C@H](C1)[C@H]2S | 97 |
| C=C/C(=C\CCS)OC | 123 |

---

| isomer | energy |
|---|---|
| COC(=O)CCNCC(C)C | 0 |
| CO[C@]1(O)CCNC[C@@H](C)C1 | 40 |
| C=NCCC(O)(CCC)OC | 90 |
| C=C[C@](O)(C[C@H](C)CN)OC | 103 |
| C=CCNCCC(C)(O)OC | 114 |
| CCNCC(C)/C=C(\O)OC | 114 |

---

| isomer | energy |
|---|---|
| C=C(CCCO)C(N)=O | 0 |
| NC(=O)[C@H]1C[C@H]1CCO | 20 |
| N=C(O)[C@H]1C[C@H]1CCO | 72 |
| C[C@@H](CCO)[C@H]1OC1=N | 153 |
| N=C1OC1CCCCO | 158 |

---

| isomer | energy |
|---|---|
| C[C@H](CCl)[C@H]1COC1=O | 0 |
| CC(=O)/C(=C/CCl)CO | 44 |
| CC(CCl)C(=C=O)CO | 76 |
| O=C[C@]1(CO)C[C@@H]1CCl | 90 |
| CC(CCl)C1=C(O)OC1 | 133 |